Calculated reactions, lowest barriers found (gas phase, electronic energies; products apart; closed-shell steps only; machine-learned potential, ±3 kJ/mol)

From N/C(O)=C(/C=C/O)OCCl
→ NC(=O)[C@@]1(OCCl)C[C@H]1O: barrier 232 kJ/mol   energy change -41 kJ/mol
→ NC(O)=C=CCO.O=CCl: barrier 250 kJ/mol   energy change +101 kJ/mol
→ N=C=C(/C=C/O)OCCl.O: barrier 296 kJ/mol   energy change +141 kJ/mol  (loss of water)
→ N=C(O)/C(=C/CO)OCCl: barrier 359 kJ/mol   energy change -17 kJ/mol  ([1,5] hydrogen shift)